Easiest reactions found, calculated (electronic energies, gas phase; products apart; closed-shell steps only)

reaction, barrier, reaction energy (kJ/mol)
CC(N)N(C=O)N=N>>CC=N.N=N/N=C/O,133 ± 2,133 ± 2
CC(N)N(C=O)N=N>>CC=N.N/N=N/C=O,144 ± 2,107 ± 2
CC(N)N(C=O)N=N>>C[C@H]1N[C@@H](O)N1N=N,265 ± 2,90 ± 2
FC#COC1(S)CN1>>O=C=CF.S=C1CN1,102 ± 2,-81 ± 2
FC#COC1(S)CN1>>O=C=CF.SC1=NC1,103 ± 2,-70 ± 2
FC#COC1(S)CN1>>NCC(=S)OC#CF,152 ± 2,-87 ± 2
FC#COC1(S)CN1>>N=C(S)CC(F)=C=O,182 ± 2,-281 ± 2
FC#COC1(S)CN1>>[CH2-]/[NH+]=C(\S)OC#CF,192 ± 3,101 ± 2
FC#COC1(S)CN1>>CNC(=S)OC#CF,264 ± 2,-133 ± 2
CN[C@]12CSC[C@@H]1CCO2>>C/N=C1\CSCC1CCO,193 ± 3,-7 ± 3
CN[C@]12CSC[C@@H]1CCO2>>C/N=C1\CSCCCCO1,442 ± 3,21 ± 3
CN[C@]12CSC[C@@H]1CCO2>>C/N=C1/CSCCCCO1,451 ± 3,22 ± 3
N=C=N/N=C1\C=C2CNC1O2>>N=C=[N+]=NC1=CNCC([O-])=C1,76 ± 3,-205 ± 4
C#CN1CC1C=O>>C#C[N+](=C)/C=C/[O-],157 ± 2,79 ± 2
C#CN1CC1C=O>>C=C=NCC=C=O,172 ± 2,-117 ± 2
C#CN1CC1C=O>>C#CN1[C@H]2CO[C@H]21,293 ± 2,101 ± 2
ON1CCCC1Cl>>OC1CCCN1Cl,216 ± 2,-32 ± 2
ON1CCCC1Cl>>ClC1CCC=N1.O,252 ± 2,-98 ± 2
ON1CCCC1Cl>>ClC1=NCCC1.O,260 ± 2,-105 ± 2
ON1CCCC1Cl>>ON1CCC(Cl)C1,300 ± 2,17 ± 2
ON1CCCC1Cl>>CCCC(Cl)N=O,439 ± 2,84 ± 2
C[C@H]1C[C@](C)(/C=N/N)C1=S>>C/C=C(\[S-])C/C(C)=C\N=[NH2+],182 ± 3,114 ± 9
C[C@H]1C[C@](C)(/C=N/N)C1=S>>C/C(=C/[N-]N)CC(C)C#[S+],193 ± 9,178 ± 9
C[C@H]1C[C@](C)(/C=N/N)C1=S>>CC1=C(S)C(C)(/C=N/N)C1,213 ± 3,16 ± 3
C[C@H]1C[C@](C)(/C=N/N)C1=S>>C[C@H]1C[C@](C)(C#N)C1=S.N,252 ± 3,-72 ± 3
C=C/C=C/[C@]12O[C@H]1[C@@H]2S>>C=C/C=C/C(C=O)=C/S,58 ± 3,-244 ± 3
C=C/C=C/[C@]12O[C@H]1[C@@H]2S>>C=C/C=C/[C-]1[O+]=CC1S,95 ± 9,34 ± 9
C=C/C=C/[C@]12O[C@H]1[C@@H]2S>>C=C/C=C/C(=O)C1CS1,180 ± 3,-254 ± 3